Easiest reactions found, calculated (gas phase, no zero-point energy; reactants and products apart; closed-shell steps only)

BC(C)(C)CCl.O=C1C(F)=C1F
  CC(C)(B[C@@]1(F)C(=O)[C@@H]1F)CCl   Ea = 19 ± 4 kJ/mol, ΔE -149 ± 4 kJ/mol
  CC(C)(BC1(F)C(O)=C1F)CCl   Ea = 261 ± 4 kJ/mol, ΔE -117 ± 4 kJ/mol

CCN(N)C(C)(C)C(=O)NC
  C=C.CNC(=O)C(C)(C)NN   Ea = 287 ± 3 kJ/mol, ΔE +95 ± 3 kJ/mol
  CCN(N)C(C)C.CN=C=O   Ea = 402 ± 3 kJ/mol, ΔE +90 ± 3 kJ/mol

CC(O)OC(C)(C)C(C)C
  CC(C)C(C)(C)O.CC=O   Ea = 187 ± 2 kJ/mol, ΔE +47 ± 2 kJ/mol
  CC(C)=C(C)C.CC(O)O   Ea = 285 ± 2 kJ/mol, ΔE +61 ± 2 kJ/mol
  CC(=O)O.CC(C)C(C)C   Ea = 360 ± 9 kJ/mol, ΔE -47 ± 2 kJ/mol
  C.CC(C)C(C)(C)OC=O   Ea = 371 ± 2 kJ/mol, ΔE -8 ± 2 kJ/mol
  C.C=C(OC(C)O)C(C)C   Ea = 391 ± 9 kJ/mol, ΔE +69 ± 2 kJ/mol
  C=C(C)OC(C)O.CCC   Ea = 454 ± 2 kJ/mol, ΔE +82 ± 2 kJ/mol

CCS/C=N\C=O
  C=C.O=CNC=S   Ea = 218 ± 2 kJ/mol, ΔE +48 ± 2 kJ/mol
  CCO/C=N\C=S   Ea = 271 ± 2 kJ/mol, ΔE +55 ± 2 kJ/mol
  CC.O=C=NC=S   Ea = 278 ± 2 kJ/mol, ΔE +23 ± 2 kJ/mol
  C[C@@H]1SC=N[C@H]1O   Ea = 296 ± 2 kJ/mol, ΔE -45 ± 2 kJ/mol

C/[NH+]=C/C(C)(S)[BH2-]C(=O)Cl
  C/[NH+]=C/[C@@]1(C)[BH2-][C@@](O)(Cl)S1   Ea = 165 ± 3 kJ/mol, ΔE +65 ± 3 kJ/mol
  C/N=C/C(C)(S)[BH2-]C(=[OH+])Cl   Ea = 181 ± 3 kJ/mol, ΔE +138 ± 3 kJ/mol

BrCCSCC1CC1
  Br.C=CSCC1CC1   Ea = 255 ± 3 kJ/mol, ΔE +86 ± 2 kJ/mol
  C/C=C/CSCCBr   Ea = 301 ± 9 kJ/mol, ΔE -33 ± 2 kJ/mol
  C=CCCSCCBr   Ea = 304 ± 9 kJ/mol, ΔE -23 ± 2 kJ/mol
  CC/C=C/SCCBr   Ea = 332 ± 9 kJ/mol, ΔE -37 ± 2 kJ/mol
  C=CBr.SCC1CC1   Ea = 333 ± 2 kJ/mol, ΔE +106 ± 2 kJ/mol

CO/C(C)=C1\CN1
  C=N/C=C(\C)OC   Ea = 270 ± 2 kJ/mol, ΔE -101 ± 2 kJ/mol
  CC(=O)C1(C)CN1   Ea = 277 ± 2 kJ/mol, ΔE -159 ± 2 kJ/mol
  COC1=C(C)NC1   Ea = 400 ± 2 kJ/mol, ΔE -32 ± 2 kJ/mol

C/C(F)=C\S.C=C(Br)CCC
  CCC[C@@](C)(Br)[C@](C)(F)C=S   Ea = 109 ± 3 kJ/mol, ΔE -100 ± 3 kJ/mol
  CC/C=C(/Br)CC(C)(F)CS   Ea = 155 ± 3 kJ/mol, ΔE -108 ± 3 kJ/mol
  C=C(F)[C@@H](S)C[C@@H](Br)CCC   Ea = 171 ± 3 kJ/mol, ΔE -97 ± 3 kJ/mol
  C=C(F)[C@@H](S)[C@](C)(Br)CCC   Ea = 181 ± 3 kJ/mol, ΔE -89 ± 3 kJ/mol